Dissociation: 7 computed examples (electronic energies, gas phase; products in contact; machine-learned potential, ±3 kJ/mol)

(barrier, reaction energy; kJ/mol)
- CNS[C@]1(CF)CCN[C@@H]1Br → CNSC1(CF)C=[NH+]CC1.[Br-]: 32, 19
- C/C=N/C(=C/C)C(Cl)NC → C/C=N/C(/C=[NH+]\C)=C/C.[Cl-]: 85, 36
- CCC(N)(N)Br → CCC(N)=[NH2+].[Br-]: 11, -52
- COCC1CC[C+]1CC(=O)O → C=[O+]C.O=C(O)CC1=CCC1: 36, 10
- C/C=N/C(=C/C)C(Cl)NC → C/C=N/C(/C=[NH+]/C)=C/C.[Cl-]: 88, 28
- CC1(Br)C=C1N → CC1=CC1=[NH2+].[Br-]: 35, 8
- CNC(C)(N)OC(=O)Br → CNC(C)=[NH2+].O=C([O-])Br: 9, -38